Calculated reaction energies (electronic energies, gas phase; relative to separate molecules; products apart, ions in contact)

reaction, reaction energy (eV)
CO[SiH2][C@@]1(O)C2=NC[C@H]2N1F -> CO[SiH2]F.OC1=C=NCC=N1 | -3.62 ± 0.09
CO[SiH2][C@@]1(O)C2=NC[C@H]2N1F -> C=NC1=CN(F)C1(O)[SiH2]OC | -1.48 ± 0.03
CO[SiH2][C@@]1(O)C2=NC[C@H]2N1F -> CO[SiH2]F.OC1=NC2CN=C12 | -3.26 ± 0.03
CC(C)C1COO1 -> C=O.CC(C)C=O | -2.31 ± 0.01
BCOC#CS.C=C(C)C(C)Br -> BCOC(=C=S)C(C)(C)C(C)Br | -1.89 ± 0.04
C/C=C/C(=S)C=O -> CC1C=C([S-])C=[O+]1 | 0.89 ± 0.09
C/C=C/C(=S)C=O -> CC/C=C1/SC1=O | 0.38 ± 0.02
C/C=C/C(=S)C=O -> C=C/C=C(\S)C=O | -0.12 ± 0.02
C/C=C/C(=S)C=O -> C[C@@H]1[C@@H]2S[C@]12C=O | 1.06 ± 0.02
C/C=C/C(=S)C=O -> CC=C=C1SC1O | 1.36 ± 0.02
C/C=C/C(=S)C=O -> CC=C=C(S)C=O | 0.55 ± 0.02
BOC(CC)/C(C)=C/C -> CC[C@@H]1OB[C@H](C)[C@H]1C | -1.11 ± 0.03
BOC(CC)/C(C)=C/C -> CC[C@@H]1OB[C@@H](C)[C@@H]1C | -1.05 ± 0.03
BOC(CC)/C(C)=C/C -> CC[C@@H]1OB[C@]1(C)CC | -0.18 ± 0.03
BOC(CC)/C(C)=C/C -> BOC(C)/C(C)=C/CC | 0.05 ± 0.03
BOC(CC)/C(C)=C/C -> BO.C/C=C\C(C)=C\C | 0.68 ± 0.03
BOC(CC)/C(C)=C/C -> BO[C@@H]1[C@H](C)[C@]1(C)CC | 0.44 ± 0.03
CC(C)C1(Cl)OC(F)=CC1=O -> CC(C)C1(Cl)O/C1=C/C(=O)F | 0.87 ± 0.03
CC(C)C1(Cl)OC(F)=CC1=O -> CC(C)=C1OC(F)=CC1=O.Cl | 0.54 ± 0.03
CC(C)C1(Cl)OC(F)=CC1=O -> C=CC.Oc1cc(F)oc1Cl | 1.81 ± 0.03
CC(C)C1(Cl)OC(F)=CC1=O -> C[C@@H]1C[C@@]2(O)C=C(F)O[C@@]12Cl | 0.88 ± 0.03
CONC(N)Br -> CONC=[NH2+].[Br-] | -0.23 ± 0.02
C=CSSC(O)CC -> CC=S.CCC(O)=S | 0.40 ± 0.02
C=CSSC(O)CC -> C=CSS.CCC=O | 0.69 ± 0.02
C=CSSC(O)CC -> CC=S=S.CCC=O | 0.84 ± 0.02
C=CSSC(O)CC -> C=CSSC=O.CC | 0.51 ± 0.02